Isomers, calculated energies in kcal/mol (gas phase, no zero-point energy; best shapes found; from a machine-learned potential, ±0.8 kcal/mol)

C=C[C@@H]1SC(C)(C)N[C@H]1CC  0
C/C=C/C(=C\C)SC(C)(C)N  10
C=C/C(=C\CC)SC(C)(C)N  13